Loss of formic acid: 6 computed examples (gas phase, no zero-point energy; products apart, ions in contact; closed-shell steps only; from a machine-learned potential)

(barrier, reaction energy; kcal/mol)
N#CN(N=S)C(O)O | N#C/N=N/S.O=CO | 17.4 ± 0.6 | -1.4 ± 0.6
C[C@@H]1CC[C@](C)(OCO)C1 | C[C@@H]1CC[C@@H](C)C1.O=CO | 84.0 ± 2.0 | -8.6 ± 0.4
CC(=N)OC=O | CC#N.O=CO | 22.6 ± 0.4 | 0.0 ± 0.4
N=CC([O-])OO | N=C[O-].O=CO | 29.9 ± 0.5 | -76.5 ± 0.4
C=CC(Cl)/C=C/C(=C)C(O)O | C=C=CCC(Cl)C=C.O=CO | 55.6 ± 0.8 | +15.1 ± 0.8
C/C=C(/C=N)OC=O | CC=C=C=N.O=CO | 83.9 ± 0.6 | +34.5 ± 0.6